Addition, calculated barrier and reaction energy (electronic energies, gas phase; relative to separate molecules; closed-shell steps only)

barrier, reaction energy in kcal/mol
- CC(=O)OC(=O)CN(C)C.CS → CSC(C)(O)OC(=O)CN(C)C: 44.4 ± 0.8, -5.8 ± 0.8
- C=C1CC(S)C1.FC1=C(Br)C1 → F[C@H]1C[C@]1(Br)CC1=C[C@@H](S)C1: 24.6 ± 0.8, -54.9 ± 0.8
- CC(=O)CC(=O)OC(C)=O.Cl → CC(=O)OC(=O)CC(C)(O)Cl: 28.6 ± 0.8, -9.1 ± 0.8
- FCc1ccncc1.O=[O+][O-] → OOOc1cnccc1CF: 33.3 ± 2.2, -43.0 ± 0.8
- C=P.CCC(=O)OC(C)=O → C=C(OCP)OC(=O)CC: 39.7 ± 0.7, 7.4 ± 0.7
- C=CO.CP(C)CF → CC(O)CP(C)CF: 89.7 ± 0.6, -21.2 ± 0.6
- Br.Nc1ccc(CF)cc1 → NC1=C[C@H](Br)[C@@H](CF)C=C1: 28.9 ± 0.8, 11.7 ± 0.8
- CC(=O)OC(=O)Cc1cccs1.[SiH4] → CC(=O)OC(=O)C[C@H]1C=C[C@H]([SiH3])S1: 44.3 ± 0.9, -10.0 ± 0.9
- C=CC=C.OCCCF → C/C=C/COCCCF: 71.1 ± 0.6, -14.3 ± 0.6
- Br.Nc1ccc(CF)cc1 → NC1=CCC(Br)(CF)C=C1: 40.7 ± 0.8, 11.3 ± 0.7
- CC(=O)OC(=O)Cc1ccc(C#N)cc1.P → CC(=O)OC(Cc1ccc(C#N)cc1)OP: 67.5 ± 1.1, -15.0 ± 1.1
- CC(=O)O.COC(=O)CF → COC(O)(CF)OC(C)=O: 13.4 ± 0.7, 1.6 ± 0.7
- C=C=C1C=CN1.S=C=C1NS1 → C=C(C1=[NH+]C=C1)/C([S-])=C1\NS1: 6.0 ± 0.8, -24.9 ± 2.1
- C=CCC(=O)OC(C)=O.c1ccncc1 → CC(=O)OC(=O)C/C=C\C1C=CCN=C1: 57.1 ± 1.1, 9.1 ± 1.1
- BO.CC(=O)OC(=O)CCCO → CC(=O)OC(CCCO)OBO: 16.1 ± 0.8, -48.1 ± 0.8